Computed activation energies (gas phase, electronic energies; relative to separate molecules; closed-shell steps only)

reaction, barrier (kcal/mol)
C=C(CF)C(C)(C)/C=C\C -> C=C[C@@H]1C(C)(C)[C@@]1(C)CF | 40.8 ± 0.7
C=C(CF)C(C)(C)/C=C\C -> CC1(C)C=CCCC1CF | 71.5 ± 2.1
C=C(CF)C(C)(C)/C=C\C -> CC1C=C(CF)C(C)(C)C1 | 104.1 ± 0.8
C=C(/C=C/C)OC=O -> CC1C=C(OC=O)C1 | 44.2 ± 0.3
C=C(/C=C/C)OC=O -> C/C=C/C(=O)CC=O | 50.6 ± 0.3
C=C(/C=C/C)OC=O -> C=C=CC(C)OC=O | 52.1 ± 0.4
C=C(/C=C/C)OC=O -> C#C/C=C/C.O=CO | 59.5 ± 0.3
C=C(/C=C/C)OC=O -> C=C(O)/C=C/C.[C-]#[O+] | 61.2 ± 0.3
C=C(/C=C/C)OC=O -> C=C/C=C(\C)OC=O | 73.2 ± 0.3
CC[C@@]1(N)CN=N[C@]1(C)F -> CCC1(N)C=NN=C1C.F | 57.3 ± 0.7
CC[C@@]1(N)CN=N[C@]1(C)F -> C=C1N=NCC1(N)CC.F | 59.2 ± 0.7
CC[C@@]1(N)CN=N[C@]1(C)F -> CCC1=CN=NC1(C)F.N | 59.2 ± 0.7
CC[C@@]1(N)CN=N[C@]1(C)F -> C=NNC(C)(F)C(=N)CC | 62.5 ± 0.7
CC[C@@]1(N)CN=N[C@]1(C)F -> C/C=C1\CN=NC1(C)F.N | 74.4 ± 0.7
CC[C@@]1(N)CN=N[C@]1(C)F -> C.CCC1(N)C=NN=C1F | 82.3 ± 0.7
CC[C@@]1(N)CN=N[C@]1(C)F -> CCC(=N)C(C)(F)/N=N\C | 101.9 ± 0.7
CC[C@@]1(N)CN=N[C@]1(C)F -> CCC(=N)C/N=N\C(C)F | 102.8 ± 0.7
COC1(N=O)CN=C(S)N1 -> COC1([NH+]=O)CN=C(S)[N-]1 | 36.1 ± 0.7
COC1(N=O)CN=C(S)N1 -> COC(N)(CN=C=S)N=O | 41.5 ± 0.7
COC1(N=O)CN=C(S)N1 -> COC1=NC(S)=NC1.N=O | 41.7 ± 0.7
COC1(N=O)CN=C(S)N1 -> C=NC1(S)NC(OC)=NO1 | 44.9 ± 0.7
COC1(N=O)CN=C(S)N1 -> CO.O=NC1=NC(S)=NC1 | 57.0 ± 0.7
COC1(N=O)CN=C(S)N1 -> COC1([N-]O)C=NC(S)=[NH+]1 | 60.1 ± 2.2
C1=CCCC1.CO/C=C/CN -> CO[C@@H](CCN)[C@H]1C=CCC1 | 42.8 ± 0.8
C1=CCCC1.CO/C=C/CN -> COC[C@@H](CN)[C@@H]1C=CCC1 | 47.6 ± 0.8
CC1(F)N=C(Br)C1=O -> C/C(F)=N\C(Br)=C=O | 32.6 ± 0.6
CC1(F)N=C(Br)C1=O -> CC(F)=C=O.N#CBr | 52.1 ± 0.6
CC1(F)N=C(Br)C1=O -> CC1=NC(F)(Br)C1=O | 56.9 ± 0.7
CC1(F)N=C(Br)C1=O -> C=C1N=C(Br)C1=O.F | 67.4 ± 0.6
CC1(F)N=C(Br)C1=O -> C=C(F)C(=O)C(=N)Br | 75.6 ± 2.1
O=C1C=CC(=O)C(Cl)=C1.[CH2-][S+](C)C -> C[S+](C)CC1C(=O)C=CC([O-])=C1Cl | 3.5 ± 0.9
BNC(=O)OC.N=C1SOC1O -> COC(=O)N[BH2-][S+]1OC(O)C1=N | -6.3 ± 0.8
BNC(=O)OC.N=C1SOC1O -> BNC(=O)OC.N=C(C=O)SO | 40.4 ± 0.9
BNC(=O)OC.N=C1SOC1O -> BN[C@@](O)(/N=C1\SO[C@H]1O)OC | 42.7 ± 0.8
N=C1C(C#CN)=CC=C2NN12 -> N=C1C=CC(=C=C=[NH2+])C(=N)[N-]1 | 9.0 ± 2.1
N=C1C(C#CN)=CC=C2NN12 -> N=C=C(C#CN)/C=C\C1=NN1 | 32.6 ± 0.8
N=C1C(C#CN)=CC=C2NN12 -> N=C=C=C1CC=C2NN2C1=N | 70.2 ± 0.8
CCC1(O)C=CCC1 -> C=C.OC1=CCCC1 | 64.2 ± 0.3
CCC1(O)C=CCC1 -> CC/C=C\C(=O)CC | 83.5 ± 0.3
CCC1(O)C=CCC1 -> C=CCCC(=O)CC | 83.8 ± 0.3
NC1=C=C(S)COB1O -> NC1=CC(=S)COB1O | 14.5 ± 0.6
NC1=C=C(S)COB1O -> N=C1C=C(S)COB1O | 29.2 ± 0.6
NC1=C=C(S)COB1O -> NC1=C=C=COB1O.S | 72.8 ± 0.6
C=C(O)O/C(=C\CC)NC -> C=C=O.CCCC(=O)NC | 18.6 ± 0.7
C=C(O)O/C(=C\CC)NC -> CC/C=C(/NC)OC(C)=O | 49.7 ± 0.7
C=C(O)O/C(=C\CC)NC -> C=C(O)O/C(CCC)=N\C | 61.4 ± 0.7